Computed reactions and barriers (electronic energies, gas phase; products apart; from a machine-learned potential)

reactant: COC(N=[C:2]=C=O)=[CH2:1]
product: COC1=N[C:2](=C=O)[CH2:1]1
bonds: formed C1–C2
barrier: 27 ± 2 kcal/mol
reaction energy: -18 ± 1 kcal/mol

reactant: CO[C:2](=[CH2:1])[N:3]=C=[C:4]=O
product: CO[C:2]#[CH:1].O=[CH:4]C#[N:3]
bonds: broken C1–H5, C2–N3; formed C4–H5
barrier: 49 ± 1 kcal/mol
reaction energy: +15 ± 1 kcal/mol

reactant: C=[C:1]([N:2]=C=[C:3]=O)[O:4][CH3:5]
product: C=[C:1]=[O:4].O=[C:3](C#[N:2])[CH3:5]
bonds: broken C1–N2, O4–C5; formed C3–C5
barrier: 58 ± 1 kcal/mol
reaction energy: -38 ± 1 kcal/mol